Isomers, calculated energies in kJ/mol (gas phase, electronic energies; best shapes found; ±3 kJ/mol)

C=C=C(C)C(N)OC=O  0
C=C=C1C[C@@H](O)O[C@H]1N  17
C=C=C(C=N)CC(O)O  29
C=C=C(CC=O)C(N)O  49

CO[C@@H]1CC(C)=N[C@@H]1C  0
C=C1COCC(C)N1C  45
C=C(C)N(C)C(C)C=O  50
C=C(C)N(C)/C(C)=C/O  79